Loss of fluoromethane, calculated (gas phase, electronic energies; products apart; closed-shell steps only; ±0.6 kcal/mol)

(reaction energy, barrier; kcal/mol)
- CSC(F)CCl → CF.S=CCCl: +25.8, 82.9
- OC1=C(C(F)CF)CC1 → CF.O=C1CC/C1=C/F: +17.4, 82.8
- COC(C)(C)C(F)F → CF.CO/C(C)=C/F: +34.9, 115.7
- CSC(C)(F)C(C)=S → CC(=S)C(C)=S.CF: +22.1, 83.1